Lowest calculated barriers found (gas phase, electronic energies; products apart; closed-shell steps only; from a machine-learned potential)

**CCSC(=O)C(=O)CNN**
1. CCSC(=O)/C(O)=C/NN; activation energy 46.6 ± 0.7 kcal/mol, energy change -0.6 ± 0.7 kcal/mol
2. CCS/C(O)=C([O-])/C=[NH+]\N; activation energy 56.3 ± 0.7 kcal/mol, energy change 30.3 ± 0.7 kcal/mol  ([1,4] hydrogen shift)
3. C=C.NNCC(=O)C(O)=S; activation energy 59.9 ± 0.7 kcal/mol, energy change 31.7 ± 0.7 kcal/mol  (loss of ethylene)
4. CCSC(=O)/C([O-])=C/[NH2+]N; activation energy 62.2 ± 0.7 kcal/mol, energy change 20.6 ± 0.7 kcal/mol  ([1,2] hydrogen shift)

**C[C@@H]1NC2=CC(=O)[C@H]21**
1. CC1C=C(C=C=O)N1; activation energy 9.4 ± 0.6 kcal/mol, energy change -21.6 ± 0.6 kcal/mol  (ring opening)
2. C/C=C/C(=O)C=C=N; activation energy 20.5 ± 0.6 kcal/mol, energy change -36.6 ± 0.6 kcal/mol
3. C[C@H]1[C@@H]2C(=O)[C@H]3[C@@H]2N13; activation energy 76.1 ± 2.1 kcal/mol, energy change -7.3 ± 0.6 kcal/mol